Calculated reaction path (electronic energies, gas phase; ±3 kJ/mol)

C#CC(C)(C#CC)C(=C)C → C=C=C1C(=C)C1(C)C(=C)C

22
reactant, positions in Å
C -2.821 0.739 -0.684
C -1.709 0.530 -0.267
C -0.361 0.284 0.280
C -0.153 1.198 1.509
C 0.632 0.648 -0.741
C 1.453 0.982 -1.559
C 2.435 1.377 -2.564
C -0.243 -1.185 0.701
C 0.746 -1.964 0.262
C -1.292 -1.692 1.648
H -3.792 0.926 -1.067
H -0.223 2.239 1.204
H -0.913 1.002 2.261
H 0.833 1.012 1.929
H 3.064 0.533 -2.841
H 1.937 1.739 -3.461
H 3.077 2.170 -2.187
H 0.817 -2.991 0.593
H 1.491 -1.598 -0.427
H -2.288 -1.562 1.227
H -1.269 -1.157 2.598
H -1.133 -2.748 1.851

22
transition state, 204 kJ/mol above the reactant
C -1.267 1.001 -1.630
C -0.899 0.574 -0.491
C 0.113 0.211 0.522
C 0.061 1.135 1.742
C 1.227 0.542 -0.385
C 1.519 0.978 -1.502
C 1.210 1.454 -2.758
C 0.023 -1.252 0.916
C 1.006 -2.106 0.630
C -1.224 -1.663 1.641
H -2.234 1.158 -2.074
H 0.148 2.171 1.424
H -0.879 1.010 2.274
H 0.889 0.893 2.407
H 1.343 0.797 -3.610
H -0.268 1.298 -2.385
H 1.338 2.510 -2.965
H 0.936 -3.143 0.924
H 1.890 -1.784 0.099
H -2.112 -1.351 1.090
H -1.278 -1.206 2.631
H -1.253 -2.742 1.766

22
product, 32 kJ/mol relative to the reactant
C -2.052 0.951 -1.413
C -0.878 0.732 -0.838
C -0.119 0.298 0.369
C -0.053 1.246 1.549
C 0.544 0.736 -0.913
C 1.653 0.963 -1.542
C 2.782 1.183 -2.166
C -0.127 -1.165 0.699
C 0.852 -1.978 0.302
C -1.307 -1.644 1.493
H -2.972 0.778 -0.873
H -0.042 2.278 1.203
H -0.917 1.114 2.201
H 0.850 1.060 2.129
H 3.254 0.407 -2.753
H -2.116 1.304 -2.433
H 3.269 2.147 -2.112
H 0.830 -3.032 0.544
H 1.687 -1.606 -0.275
H -2.238 -1.396 0.978
H -1.344 -1.168 2.475
H -1.266 -2.721 1.638

Changing bonds at start, saddle and product (Å; atoms numbered as listed): C7–H16 1.09, 1.53, 4.91; C1–H16 5.60, 1.29, 1.08; C2–C5 2.39, 2.13, 1.42


CNC(C)(C)/N=C(/O)S → CNC(C)(C)N=C=O.S (loss of hydrogen sulfide)

21
reactant, positions in Å
C 1.064 -1.782 0.655
N 0.811 -0.929 -0.495
C 0.528 0.471 -0.235
C 1.783 1.135 0.317
C 0.133 1.125 -1.552
N -0.531 0.749 0.759
C -1.641 0.180 0.801
O -2.568 0.613 1.698
S -2.207 -1.215 -0.198
H 0.272 -1.761 1.410
H 1.180 -2.806 0.307
H 1.996 -1.491 1.136
H 0.118 -1.331 -1.108
H 2.612 0.977 -0.370
H 1.606 2.201 0.442
H 2.042 0.727 1.292
H -0.075 2.182 -1.393
H 0.947 1.023 -2.266
H -0.760 0.656 -1.965
H -3.202 -0.092 1.854
H -3.498 -0.863 -0.166

21
transition state, 119 kJ/mol above the reactant
C 1.211 -1.666 0.665
N 0.738 -0.857 -0.448
C 0.545 0.524 -0.206
C 1.785 1.207 0.332
C 0.018 1.193 -1.461
N -0.537 0.752 0.858
C -1.590 0.309 1.155
O -2.650 0.219 1.830
S -2.547 -1.676 -0.147
H 0.614 -1.536 1.576
H 1.155 -2.710 0.371
H 2.249 -1.435 0.892
H -0.126 -1.255 -0.808
H 2.598 1.069 -0.379
H 1.593 2.270 0.457
H 2.079 0.796 1.293
H -0.229 2.234 -1.264
H 0.783 1.142 -2.233
H -0.874 0.675 -1.810
H -3.068 -0.617 1.293
H -3.133 -0.869 -1.043

21
product, -52 kJ/mol relative to the reactant
C 1.162 -1.565 0.835
N 0.706 -0.760 -0.288
C 0.554 0.648 -0.049
C 1.880 1.284 0.328
C -0.023 1.288 -1.303
N -0.380 0.943 1.074
C -1.487 0.604 1.388
O -2.558 0.329 1.792
S -2.686 -2.230 -0.713
H 0.581 -1.404 1.750
H 1.084 -2.613 0.558
H 2.207 -1.357 1.051
H -0.168 -1.133 -0.637
H 2.612 1.077 -0.450
H 1.756 2.360 0.431
H 2.244 0.893 1.275
H -0.208 2.347 -1.135
H 0.679 1.166 -2.125
H -0.963 0.806 -1.570
H -3.110 -1.486 0.316
H -3.273 -1.429 -1.608

Bond lengths, start to saddle to product (Å; atoms in order): C7–S9 1.81, 2.56, 3.73; O8–H20 0.96, 1.08, 2.40; S9–H20 2.54, 1.86, 1.34


NC[C@@]1(O[SiH3])N[C@]1(F)Br → NCC(=O)C(F)(Br)N[SiH3]

17
reactant, positions in Å
N -0.146 2.294 -0.514
C -0.949 1.091 -0.345
C -0.148 -0.052 0.254
O -0.736 -1.271 0.026
Si 0.080 -2.522 -0.699
N 1.323 -0.003 0.178
C 0.687 0.165 1.443
F 0.704 1.402 2.000
Br 0.975 -1.150 2.785
H -0.141 2.856 0.325
H -0.515 2.861 -1.263
H -1.849 1.227 0.261
H -1.267 0.746 -1.327
H -0.973 -3.518 -0.943
H 1.126 -3.084 0.166
H 0.666 -2.079 -1.977
H 1.604 0.901 -0.202

17
transition state, 121 kJ/mol above the reactant
N -0.611 2.368 -0.443
C -1.331 1.141 -0.147
C -0.444 -0.018 0.188
O -0.776 -1.175 -0.258
Si 0.556 -2.249 -0.727
N 1.479 -0.365 -0.020
C 0.742 0.056 1.050
F 1.014 1.304 1.523
Br 0.653 -1.087 2.710
H -0.204 2.766 0.391
H -1.256 3.043 -0.825
H -2.027 1.205 0.704
H -1.909 0.843 -1.019
H -0.407 -3.335 -1.040
H 1.470 -2.867 0.242
H 1.122 -1.866 -2.028
H 2.374 0.098 -0.132

17
product, -63 kJ/mol relative to the reactant
N -0.964 2.383 -0.485
C -1.591 1.245 0.187
C -0.703 0.045 -0.038
O -0.904 -0.806 -0.871
Si 1.345 -2.154 -0.927
N 1.529 -0.841 0.229
C 0.550 -0.087 0.816
F 1.011 1.134 1.216
Br -0.195 -0.885 2.532
H -0.242 2.786 0.095
H -1.650 3.101 -0.667
H -1.762 1.385 1.257
H -2.538 1.023 -0.298
H 0.372 -3.168 -0.503
H 2.702 -2.737 -0.852
H 1.115 -1.701 -2.302
H 2.374 -0.863 0.778

Changing bonds at start, saddle and product (Å; atoms numbered as listed): C3–N6 1.47, 1.97, 2.42; O4–Si5 1.66, 1.77, 2.62; Si5–N6 2.94, 2.21, 1.76